Computed reactions, easiest found (gas phase, electronic energies; products apart)

# O=CCC(=O)OC(=O)CC1CCC1
- O=C(O)CC1CCC1.O=C=CC=O: energy change +75 ± 2 kJ/mol, activation energy 126 ± 2 kJ/mol
- O=C(/C=C\O)OC(=O)CC1CCC1: energy change -16 ± 2 kJ/mol, activation energy 268 ± 2 kJ/mol  ([1,3] hydrogen shift)
- C=C.C=CCC(=O)OC(=O)CC=O: energy change +104 ± 2 kJ/mol, activation energy 291 ± 9 kJ/mol  (retro-[2+2] cycloaddition)